Loss of hydrogen fluoride: 15 computed examples (gas phase, no zero-point energy; products apart; closed-shell steps only)

(barrier, reaction energy; kJ/mol)
CONC(C)(F)F>>C=C(F)NOC.F  248 ± 2  111 ± 2
NC1(N)CC=CC1F>>F.NC1(N)C=C=CC1  343 ± 2  306 ± 2
C=C(CO)C(F)(CN)OC>>C=C(CO)/C(=C\N)OC.F  238 ± 3  74 ± 3
C[C@H](F)[C@H](C)C#CNN>>C/C=C(\C)C#CNN.F  254 ± 3  49 ± 3
CCC/C(=C\CF)C(C)C>>C=C/C(=C\CC)C(C)C.F  252 ± 3  40 ± 3
FC(F)C[SiH3]>>F.F/C=C/[SiH3]  267 ± 2  83 ± 2
OC[SiH2]OC(F)(F)F>>F.FC1(F)OC[SiH2]O1  279 ± 2  18 ± 2
FC(F)(F)C[SiH3]>>F.FC1(F)C[SiH2]1  352 ± 2  196 ± 2
C/C=C/C#CCF>>C=C=C=C=CC.F  335 ± 2  112 ± 2
FC(F)[SiH2]CS>>F.F/C=[SiH]\CS  326 ± 2  161 ± 2
CS[SiH2]CF>>C=[SiH]SC.F  308 ± 2  96 ± 2
COC1(F)CN1>>COC1=NC1.F  199 ± 2  81 ± 2
CC1(F)CNPC1>>C=C1CNPC1.F  251 ± 2  81 ± 2
CC1(F)CNPC1>>CC1=CPNC1.F  252 ± 2  66 ± 2
C=C(C)[C@H](CF)[C@@](C)(Cl)OC>>C=C(C)C(=C)C(C)(Cl)OC.F  259 ± 3  49 ± 3